Easiest reactions found, calculated (electronic energies, gas phase; products apart; closed-shell steps only)

CC(=O)C1=C[C@@H](S)[C@@H]1Cl

| product | reaction energy (kcal/mol) | barrier (kcal/mol) | kind |
|---|---|---|---|
| CC(=O)C(=C\Cl)/C=C/S | -4.9 ± 0.6 | 26.0 ± 0.6 | ring opening |
| C/C(O)=C1/[C@@H](Cl)[C@@H]2S[C@H]12 | 7.3 ± 0.6 | 49.7 ± 0.6 |  |
| CC(=O)[C@H]1[C@@H](Cl)[C@@H]2S[C@@H]21 | -0.9 ± 0.6 | 57.8 ± 0.6 |  |
| CC(=O)C1=CC(S)=C1.Cl | 48.0 ± 0.6 | 68.7 ± 0.7 | loss of hydrogen chloride |
| CC(=O)/C(=C/C=S)CCl | -9.7 ± 0.6 | 68.9 ± 0.7 |  |
| CC(=O)C1=C(Cl)C=C1.S | 52.2 ± 0.6 | 72.4 ± 2.1 | loss of hydrogen sulfide |

CS/[N+](C)=P(=C/[O-])/SN

| product | reaction energy (kcal/mol) | barrier (kcal/mol) | kind |
|---|---|---|---|
| CN=P(C=O)(SC)SN | -1.6 ± 0.6 | 59.0 ± 2.1 | [1,2] shift of a group |

COCP/C(Br)=C(\C)O

| product | reaction energy (kcal/mol) | barrier (kcal/mol) | kind |
|---|---|---|---|
| C=P/C(Br)=C(\C)O.CO | 10.5 ± 0.6 | 49.0 ± 0.6 | loss of methanol |
| Br.COCP=C=C(C)O | 31.6 ± 0.7 | 64.5 ± 0.6 | loss of hydrogen bromide |
| Br.COCPC(C)=C=O | 15.1 ± 0.7 | 66.5 ± 0.7 | loss of hydrogen bromide |
| C=C(O)C(=P)Br.COC | 31.4 ± 0.6 | 72.7 ± 2.1 |  |
| COPC/C(Br)=C(\C)O | -14.9 ± 0.6 | 76.8 ± 0.7 |  |
| C.COCPC(Br)=C=O | 22.3 ± 0.6 | 94.4 ± 0.6 | loss of methane |

ClC1CC=CNC1

| product | reaction energy (kcal/mol) | barrier (kcal/mol) | kind |
|---|---|---|---|
| C1=CNC=CC1.Cl | 14.5 ± 0.5 | 57.4 ± 0.5 | loss of hydrogen chloride |
| C1=CCNC=C1.Cl | 17.6 ± 0.5 | 58.4 ± 0.5 | loss of hydrogen chloride |
| C=CC=N.C=CCl | 39.5 ± 0.5 | 64.9 ± 0.5 | retro-[4+2] cycloaddition |
| Cl[C-]1CC=C[NH2+]C1 | 73.5 ± 0.5 | 76.7 ± 0.5 | hydrogen shift |
| C=C(Cl)CCC=N | 14.3 ± 0.5 | 87.4 ± 0.5 |  |
| C=CCN/C=C/Cl | 26.5 ± 0.5 | 95.4 ± 0.5 |  |
| C=N/C=C\CCCl | 19.4 ± 0.5 | 110.5 ± 0.5 |  |

CB/C(CCC)=N\CC

| product | reaction energy (kcal/mol) | barrier (kcal/mol) | kind |
|---|---|---|---|
| CCCC1=NCCB1C.[H][H] | 3.6 ± 0.6 | 25.9 ± 0.6 | loss of hydrogen |
| CCCC#[N+][BH-](C)CC | -15.0 ± 0.6 | 40.9 ± 0.6 |  |

O=C(CO)/N=C\O/C=C/S

| product | reaction energy (kcal/mol) | barrier (kcal/mol) | kind |
|---|---|---|---|
| OCC1=N[C@@H]2O[C@@H]2[C@@H](S)O1 | 3.8 ± 0.7 | 42.5 ± 0.8 |  |
| O=C/N=C(/CO)O/C=C/S | 2.5 ± 0.7 | 43.7 ± 0.7 | [1,5] shift of a group |
| O/C=C1\N=COCC(S)O1 | 1.9 ± 0.7 | 52.1 ± 0.7 |  |
| O=C(CO)/N=C\OCC=S | 1.0 ± 0.7 | 57.9 ± 0.7 | [1,3] hydrogen shift |
| O/C=C(O)\N=C/O/C=C/S | 19.0 ± 0.7 | 70.1 ± 0.7 | [1,3] hydrogen shift |

C=C(ON)C(N)NC=O

| product | reaction energy (kcal/mol) | barrier (kcal/mol) | kind |
|---|---|---|---|
| C=C(C=N)ON.N=CO | 27.8 ± 0.6 | 40.5 ± 0.6 |  |
| C=C(ON)C([NH3+])/N=C\[O-] | 37.0 ± 0.6 | 45.6 ± 0.6 | [1,3] hydrogen shift |
| N=COC/C(=C/N)ON | 17.2 ± 0.6 | 48.5 ± 0.6 | [3,3] sigmatropic shift |
| C=C(ON)C(N)/N=C/O | 12.9 ± 0.6 | 49.3 ± 0.6 | [1,3] hydrogen shift |

CC(C)C(C)(N)NN

| product | reaction energy (kcal/mol) | barrier (kcal/mol) | kind |
|---|---|---|---|
| C/C(=N\N)C(C)C.N | 4.3 ± 0.6 | 57.8 ± 0.6 | loss of ammonia |
| C/C(=N/N)C(C)C.N | 5.8 ± 0.6 | 61.2 ± 0.6 | loss of ammonia |
| CC(=N)C(C)C.NN | 16.6 ± 0.6 | 63.1 ± 0.6 |  |